Calculated barriers (electronic energies, gas phase; machine-learned potential)

**C[C@@](S)(Br)[C@@](S)(Cl)C=O**
→ C[C@@](S)(Br)[C@]1(Cl)S[C@@H]1O: Ea = 25 ± 1 kcal/mol
→ C[C@]1(Br)S[C@@H](O)[C@]1(S)Cl: Ea = 39 ± 1 kcal/mol
→ CC(S)(Br)C(=S)C=O.Cl: Ea = 41 ± 1 kcal/mol  (loss of hydrogen chloride)
→ CC(=S)Br.O/C=C(\S)Cl: Ea = 44 ± 1 kcal/mol
→ Br.CC(=S)C(S)(Cl)C=O: Ea = 45 ± 1 kcal/mol  (loss of hydrogen bromide)
→ CC(S)(Br)/C(=C/[O-])[SH+]Cl: Ea = 46 ± 2 kcal/mol  ([1,2] shift of a group)
→ C=C(Br)C(S)(Cl)C=O.S: Ea = 70 ± 2 kcal/mol  (loss of hydrogen sulfide)

* * *

**C=NC1(C)CC=C1CC**
→ C=C/C(CC)=C(\C)N=C: Ea = 35 ± 1 kcal/mol  (ring opening)
→ C=C/C(CC)=C(/C)N=C: Ea = 39 ± 1 kcal/mol  (ring opening)
→ C#N.CCC1=C(C)CC1: Ea = 45 ± 1 kcal/mol  (loss of hydrogen cyanide)
→ CC[C@@]12C=C[C@]1(C)N2C: Ea = 62 ± 1 kcal/mol